Computed reactions and their energies (electronic energies, gas phase; relative to separate molecules; products apart, ions in contact; closed-shell steps only; machine-learned potential, ±0.7 kcal/mol)

# CC#C[C@@](S)(Br)[C@@H](C=O)CC

| product | reaction energy (kcal/mol) |
|---|---|
| Br.CC#CC(=S)C(C=O)CC | +10 |
| CC#CC(=S)Br.CC/C=C\O | +24 |
| CC=C=C(S)Br.CCC=C=O | +24 |
| C[C@@H]1CC[C@H](C=O)C(Br)=C1S | -38 |
| CC#CC(=S)Br.CCCC=O | +16 |

---

# C[BH2-]/[O+]=C(/Cl)Cc1ccncc1

| product | reaction energy (kcal/mol) |
|---|---|
| CBOC(Cl)Cc1ccncc1 | -42 |

---

# COCC(C)(C#CF)C=N

| product | reaction energy (kcal/mol) |
|---|---|
| C#N.COCC(C)=C=CF | -6 |
| COCC(C)=C=CF.[C-]#[NH+] | +10 |
| C=O.CC(F)=C=C(C)C=N | -14 |
| C#N.COCC(C)C#CF | +8 |

---

# OCCC#CCc1ccncc1

| product | reaction energy (kcal/mol) |
|---|---|
| C=C=CCc1ccncc1.C=O | +21 |
| C(/Cc1ccncc1)=C1/CCO1 | -5 |
| C=O.CC#CCc1ccncc1 | +19 |

---

# BC1NN1C#N.OC1=C(Cl)N(O)O1

| product | reaction energy (kcal/mol) |
|---|---|
| B[C@@H]1NN1C(=N)[C@]1(Cl)C(=O)ON1O | -50 |

---

# CC#CS

| product | reaction energy (kcal/mol) |
|---|---|
| CC1=[C-][SH+]1 | +38 |
| CC=C=S | -12 |
| C=C[C]S | +32 |

---

# NOC1(F)CCCC1

| product | reaction energy (kcal/mol) |
|---|---|
| NCCCCC(=O)F | -39 |
| FC1=CCCC1.NO | +26 |
| NF.O=C1CCCC1 | +23 |
| NO[C@@H]1CCC[C@@H]1F | +10 |

---

# O[C@@H]1CNOC[C@H](F)C1

| product | reaction energy (kcal/mol) |
|---|---|
| [O-][NH+]1CC(O)CC(F)C1 | +12 |
| F.OC1C=CCONC1 | +15 |
| F.OC1CC=CONC1 | +13 |
| [NH2+]=C[C@@H](O)C[C@@H](F)C[O-] | +30 |
| N[C@H]1OC[C@H](F)C[C@@H]1O | -43 |
| CC(F)CONCC=O | +10 |

---

# CCC#CCc1ccc(C#N)cc1

| product | reaction energy (kcal/mol) |
|---|---|
| CCC#C/C=C1/C=CC(C#N)=CC1 | +23 |

---

# FCC#CCCl

| product | reaction energy (kcal/mol) |
|---|---|
| C=C=C(Cl)CF | -2 |
| C=C=C=CF.Cl | +23 |
| C=C=C(F)CCl | -1 |
| C=C=C=CCl.F | +16 |

---

# CC1=C2[C-](C#N)[NH+]12

| product | reaction energy (kcal/mol) |
|---|---|
| CC(=N)C#CC#N | -91 |
| CC#CC(=N)C#N | -87 |
| C=C=C=C(N)C#N | -79 |

---

# CCC(CCC(=N)Br)NC

| product | reaction energy (kcal/mol) |
|---|---|
| CCC1CCC(=N)[NH+]1C.[Br-] | -3 |
| CCC(C/C=C(/N)Br)NC | +5 |
| C/C=C\CCC(=N)Br.CN | +15 |
| CCC(CC)NC.N#CBr | +20 |
| CC.CN/C=C/CC(=N)Br | +16 |